Computed reactions, easiest found (gas phase, no zero-point energy; reactants and products apart; closed-shell steps only)

{"reactant": "CC[C@]1([C@H](C)O)CO1", "reactions_kj_mol": [{"product": "CC[C@H](C=O)[C@H](C)O", "barrier": 259, "reaction_energy": -77, "error": 8}, {"product": "CC=O.CCC1CO1", "barrier": 363, "reaction_energy": 79, "error": 1, "type": "loss of acetaldehyde"}, {"product": "C.CCC1(C=O)CO1", "barrier": 384, "reaction_energy": 57, "error": 2, "type": "loss of methane"}]}

{"reactant": "NOCOC(N)(Cl)CBr", "reactions_kj_mol": [{"product": "Cl.N=C(CBr)OCON", "barrier": 72, "reaction_energy": 35, "error": 3, "type": "loss of hydrogen chloride"}, {"product": "N=C(Cl)CBr.NOCO", "barrier": 231, "reaction_energy": 60, "error": 3}]}

{"reactant": "CC(C)=C(C(N)=S)C(C)C", "reactions_kj_mol": [{"product": "C=C(C)/C(=C(/N)S)C(C)C", "barrier": 161, "reaction_energy": 73, "error": 3, "type": "[1,5] hydrogen shift"}, {"product": "CC(C)C1(C(C)C)SC1=N", "barrier": 258, "reaction_energy": 60, "error": 3}]}

{"reactant": "BCOCC(C)(C)O", "reactions_kj_mol": [{"product": "C=[O+][BH2-]CC(C)(C)O", "barrier": 225, "reaction_energy": -9, "error": 3}, {"product": "BCOCC(=C)C.O", "barrier": 301, "reaction_energy": 76, "error": 2, "type": "loss of water"}, {"product": "BCOC=C(C)C.O", "barrier": 312, "reaction_energy": 60, "error": 2, "type": "loss of water"}, {"product": "BCOCC(C)=O.C", "barrier": 379, "reaction_energy": 52, "error": 2, "type": "loss of methane"}, {"product": "BCOC.CC(C)=O", "barrier": 408, "reaction_energy": 61, "error": 2, "type": "loss of acetone"}]}

{"reactant": "N=C(S)/C=C\\N.OC1OCNP1", "reactions_kj_mol": [{"product": "N=C(S)C[C@H](N)O[C@H]1OCNP1", "barrier": 173, "reaction_energy": -35, "error": 4, "type": "addition"}, {"product": "N=C(S)C[C@H](N)N1CO[C@H](O)P1", "barrier": 209, "reaction_energy": -30, "error": 4, "type": "addition"}]}

{"reactant": "C=C[C@]12C[C@@]1(N=C=O)OC2=O", "reactions_kj_mol": [{"product": "C=CC(=C=O)CC(=O)N=C=O", "barrier": 54, "reaction_energy": -96, "error": 3}, {"product": "O=C1CC=C2CC(=N1)OC2=O", "barrier": 83, "reaction_energy": 13, "error": 3, "type": "[3,3] sigmatropic shift"}, {"product": "C=C=C1C/C(=N\\C=O)OC1=O", "barrier": 205, "reaction_energy": -45, "error": 3}]}